Calculated start, saddle point and product (electronic energies, gas phase; machine-learned potential, ±2 kJ/mol)

C[SiH](C)SC(O)(F)[SiH3] → C[SiH](C)F.OC([SiH3])=S

Start (Å)
C 1.797 1.683 -0.172
Si 0.103 1.049 -0.592
C -1.064 2.450 -0.965
S -0.825 0.050 1.078
C 0.030 -1.574 1.095
O 0.113 -2.033 2.386
F 1.324 -1.393 0.588
Si -0.878 -2.856 0.019
H 1.744 2.399 0.648
H 2.456 0.868 0.121
H 2.232 2.187 -1.036
H 0.165 0.091 -1.712
H -1.245 3.046 -0.069
H -2.021 2.086 -1.332
H -0.633 3.108 -1.720
H 0.368 -1.300 2.959
H -0.876 -2.353 -1.364
H -2.253 -2.979 0.530
H -0.165 -4.141 0.106

Saddle point (Å), 97 kJ/mol above the start
C 1.888 1.386 0.043
Si 0.300 0.761 -0.713
C -0.665 2.367 -1.016
S -1.358 0.184 0.822
C -0.587 -1.331 1.136
O 0.081 -1.477 2.251
F 0.735 -1.006 -0.201
Si -1.058 -2.930 0.225
H 1.691 1.740 1.058
H 2.662 0.625 0.091
H 2.258 2.242 -0.523
H 0.351 0.232 -2.093
H -0.801 2.954 -0.106
H -1.646 2.174 -1.451
H -0.098 2.973 -1.728
H 0.186 -0.604 2.663
H -1.464 -2.567 -1.135
H -2.193 -3.491 0.983
H 0.090 -3.844 0.267

Product (Å), -92 kJ/mol from the start
C 2.553 1.322 -0.500
Si 1.020 0.630 -1.268
C -0.403 1.805 -1.210
S -2.334 0.299 1.721
C -1.391 -1.027 1.802
O -0.441 -1.188 2.732
F 0.620 -0.689 -0.445
Si -1.595 -2.503 0.630
H 2.374 1.600 0.539
H 3.363 0.594 -0.523
H 2.887 2.212 -1.035
H 1.282 0.184 -2.651
H -0.591 2.142 -0.191
H -1.315 1.340 -1.584
H -0.191 2.681 -1.827
H -0.454 -0.398 3.296
H -2.041 -2.002 -0.674
H -2.637 -3.358 1.229
H -0.335 -3.255 0.534

Bond lengths, start to saddle to product (Å; atoms in order): Si2–S4 2.16, 2.33, 4.51; C5–F7 1.40, 1.91, 3.03; Si2–F7 2.97, 1.89, 1.61